Calculated reactions and barriers (gas phase, no zero-point energy; reactants and products apart; closed-shell steps only; machine-learned potential)

N[NH:1]C(=S)C(F)=[O:2]>>[NH2+]=[N:1]/C([S-])=C(/F)[OH:2]
broken N1-H3; formed O2-H3
barrier 32.8 ± 0.5 kcal/mol; ΔE = 28.7 ± 0.5 kcal/mol

N[NH:1]C(C(=O)F)=[S:2]>>N/[N:1]=C(\C(=O)F)[SH:2]
broken N1-H3; formed S2-H3
barrier 39.9 ± 0.5 kcal/mol; ΔE = 5.3 ± 0.5 kcal/mol

O=C(F)[C:3]([NH:2][NH2:1])=[S:4]>>O=C(F)[CH:3]([N:2]=[NH:1])[SH:4]
broken N1-H5, N2-H6; formed C3-H6, S4-H5
barrier 55.0 ± 0.5 kcal/mol; ΔE = 16.7 ± 0.5 kcal/mol

NN[C:1](=[S:2])[C:3](=O)[F:4]>>NN[C:1]1([F:4])[S:2][C:3]1=O
broken C3-F4; formed C1-F4, S2-C3
barrier 56.5 ± 0.5 kcal/mol; ΔE = 32.8 ± 0.5 kcal/mol

F[C:2](C(=S)N[NH2:1])=[O:3]>>F[C:2]1([OH:3])C(=S)N[NH:1]1
broken N1-H4; formed N1-C2, O3-H4
barrier 65.5 ± 0.5 kcal/mol; ΔE = 25.2 ± 0.5 kcal/mol

NNC(=[S:1])[C:2](F)=[O:3]>>NN[C-]1[S+:1]2[C:2]1(F)[O:3]2
formed S1-C2, S1-O3
barrier 83.5 ± 2.1 kcal/mol; ΔE = 64.4 ± 0.5 kcal/mol

CCCC1S[CH2:1]1.O=C1C[C:3](Cl)=[CH:2]1>>CCC[C@H]1S[C@@H:1]1[C:3]1(Cl)CC(=O)[CH2:2]1
broken C1-H4; formed C1-C3, H4-C2
barrier 74.6 ± 0.8 kcal/mol; ΔE = -29.2 ± 0.8 kcal/mol

CC(=O)[CH:1]([NH2:2])[C:3]#[N:4]>>CC(=O)[CH:1]=[NH:2].[C-:3]#[NH+:4]
broken C1-C3, N2-H5; formed N4-H5
barrier 61.0 ± 0.5 kcal/mol; ΔE = 37.4 ± 0.5 kcal/mol

CC(=[O:1])[CH:2](N)C#N>>C/C([OH:1])=[C:2](\N)C#N
broken C2-H3; formed O1-H3
barrier 62.4 ± 0.5 kcal/mol; ΔE = 1.8 ± 0.5 kcal/mol

N#CC(N)C([CH3:1])=[O:2]>>N#CC(N)C(=[CH2:1])[OH:2]
broken C1-H3; formed O2-H3
barrier 72.1 ± 0.5 kcal/mol; ΔE = 8.9 ± 0.5 kcal/mol

N[CH:3](C#[N:4])[C:2](=O)[CH3:1]>>N[CH:3]=C=[NH:4].O=[C:2]=[CH2:1]
broken C1-H5, C2-C3; formed N4-H5
barrier 75.0 ± 0.5 kcal/mol; ΔE = 55.3 ± 0.5 kcal/mol

N#C[CH:3]([C:2](=O)[CH3:1])[NH2:4]>>N#C[CH:3]=[NH:4].[CH4:1].[O+]#[C-:2]
broken C1-C2, C2-C3, N4-H5; formed C1-H5
barrier 83.9 ± 0.5 kcal/mol; ΔE = 24.3 ± 0.5 kcal/mol

CC[C@@H](C)[C@H](C)[C@@:1](C)([NH2:2])[Cl:3]>>CC[C@@H](C)[C@H](C)[C:1](C)=[NH:2].[ClH:3]
broken C1-Cl3, N2-H4; formed Cl3-H4
barrier 21.7 ± 0.7 kcal/mol; ΔE = 15.3 ± 0.7 kcal/mol

CC[C@@H](C)[C@H:1](C)[C@@:2](C)([NH2:3])[Cl:4]>>CCC(C)/[C:1](C)=[C:2](/C)[NH2:3].[ClH:4]
broken C1-H5, C2-Cl4, N3-H6; formed N3-H5, Cl4-H6
barrier 78.6 ± 0.7 kcal/mol; ΔE = 20.6 ± 0.7 kcal/mol

CC[C@@H](C)[C@H](C)[C@@:1](Cl)([CH3:2])[NH2:3]>>CC[C@@H](C)[C@H](C)[C:1](Cl)=[NH:3].[CH4:2]
broken C1-C2, N3-H4; formed C2-H4
barrier 89.3 ± 2.1 kcal/mol; ΔE = 13.7 ± 0.7 kcal/mol

CC[C@@H](C)[C@H:1](C)[C@:2](C)(Cl)[NH2:3]>>CCC(C)[CH2:1]C.C[C:2](Cl)=[NH:3]
broken C1-C2, N3-H4; formed C1-H4
barrier 108.9 ± 0.7 kcal/mol; ΔE = 17.0 ± 0.7 kcal/mol

S=[C:1]1[O:2][CH2:3][CH:4]1/N=C\Cl>>Cl/C=N\[CH:4]=[CH2:3].S=[C:1]=[O:2]
broken C1-C4, O2-C3
barrier 40.0 ± 0.6 kcal/mol; ΔE = -22.1 ± 0.6 kcal/mol

S=[C:1]1[O:2][CH2:3][CH:4]1/N=C\Cl>>S=[C:1]=[CH:4]/N=C\Cl.[O:2]=[CH2:3]
broken C1-O2, C3-C4
barrier 50.4 ± 2.1 kcal/mol; ΔE = 27.8 ± 0.6 kcal/mol

Cl/C=N\[CH:2]1COC1=[S:1]>>Cl/C=N\[C:2]1=C([SH:1])OC1
broken C2-H3; formed S1-H3
barrier 66.0 ± 0.6 kcal/mol; ΔE = 14.2 ± 0.6 kcal/mol

S=[C:1]1[O:2]C[CH:3]1/N=C\Cl>>S=[C:1]=[C:3](C[OH:2])/N=C\Cl
broken C1-O2, C3-H4; formed O2-H4
barrier 80.3 ± 0.6 kcal/mol; ΔE = 8.7 ± 0.6 kcal/mol

C=CN(C(F)=[C:1]=C)[NH:2]C>>C=C/[N+]([C-](F)[CH:1]=C)=[N:2]/C
broken N2-H3; formed C1-H3
barrier 33.2 ± 0.6 kcal/mol; ΔE = 1.8 ± 0.6 kcal/mol

C=C=C(F)[N:1](C=[CH2:2])[NH:3][CH3:4]>>C=C=C(F)/[N:1]=C\[CH3:2].[NH:3]=[CH2:4]
broken N1-N3, C4-H5; formed C2-H5
barrier 46.2 ± 0.7 kcal/mol; ΔE = -4.7 ± 0.7 kcal/mol

C=[C:1]=C(F)[N:2](NC)[CH:3]=[CH2:4]>>C=[CH:1]/C(F)=[N:2]\NC.[CH:3]#[CH:4]
broken N2-C3, C4-H5; formed C1-H5
barrier 68.8 ± 0.7 kcal/mol; ΔE = 9.3 ± 0.6 kcal/mol

CCCC[N:1]([OH:2])[OH:3]>>CCCC[N:1]=[O:3].[OH2:2]
broken N1-O2, O3-H4; formed O2-H4
barrier 41.5 ± 0.5 kcal/mol; ΔE = -9.7 ± 0.5 kcal/mol

CCCC[N:1](O)[OH:2]>>CCCC[NH+:1](O)[O-:2]
broken O2-H3; formed N1-H3
barrier 48.8 ± 0.5 kcal/mol; ΔE = 10.5 ± 0.5 kcal/mol

CCC[CH2:1][N:2](O)[OH:3]>>CCC/[CH:1]=[N:2]/O.[OH2:3]
broken C1-H4, N2-O3; formed O3-H4
barrier 53.8 ± 0.5 kcal/mol; ΔE = -25.5 ± 0.5 kcal/mol

CC[CH2:1][CH2:2][N:3](O)[OH:4]>>CC[CH2:1][N:3](O)[CH2:2][OH:4]
broken C1-C2, N3-O4; formed C1-N3, C2-O4
barrier 85.8 ± 0.5 kcal/mol; ΔE = -23.0 ± 0.5 kcal/mol

O/C(=C/C=[O:1])C(C(=S)Cl)=[C:2]=S>>Oc1cc[o:1][c:2](=S)c1C(=S)Cl
formed O1-C2
barrier 8.6 ± 0.8 kcal/mol; ΔE = -17.2 ± 0.8 kcal/mol

O=[CH:1]/C=C(/O)C(C(=S)Cl)=[C:2]=S>>O=[C:1]=C/C(O)=C(/C(=S)Cl)[CH:2]=S
broken C1-H3; formed C2-H3
barrier 22.3 ± 0.8 kcal/mol; ΔE = -5.6 ± 0.8 kcal/mol

O=[CH:1]/C=C(/O)C(=C=S)[C:2](Cl)=[S:3]>>O=[C:1]1C=C(O)C(=C=S)[C:2]1(Cl)[SH:3]
broken C1-H4; formed C1-C2, S3-H4
barrier 56.6 ± 2.1 kcal/mol; ΔE = -16.7 ± 0.8 kcal/mol

O/C(=C/[CH:2]=[O:1])C(C(Cl)=[S:4])=[C:3]=S>>OC1=C[CH:2]2[O:1][S:4]C(Cl)=C1[C:3]2=S
formed O1-S4, C2-C3
barrier 65.1 ± 0.8 kcal/mol; ΔE = 40.3 ± 0.8 kcal/mol